Calculated reactions, lowest barriers found (gas phase, electronic energies; products apart; closed-shell steps only)

reaction, barrier, reaction energy (kcal/mol)
C/C=N/C(C)N(C)/C=C(\N)S >> C[C@H]1N[C@@H](C)N(C)[C@H]1C(=N)S  26.6 ± 0.8  -19.0 ± 0.8
C/C=N/C(C)N(C)/C=C(\N)S >> C[C@H]1N[C@H](C)N(C)[C@H]1C(=N)S  27.6 ± 0.8  -16.7 ± 0.8
C/C=N/C(C)N(C)/C=C(\N)S >> C/C=N/CC.C=N/C=C(\N)S  54.6 ± 0.8  12.1 ± 0.8
C/C=N/C(C)N(C)/C=C(\N)S >> C=C/N=C/C.CN/C=C(\N)S  70.5 ± 0.8  19.3 ± 0.8
COP(OC)OCCc1ccccc1 >> C=O.COPOCCc1ccccc1  87.3 ± 1.0  42.7 ± 1.0
COP(OC)OCCc1ccccc1 >> COP(OC)OCCC1=C=CC=CC1  110.2 ± 1.0  77.5 ± 1.0
C/C(C=N)=C\C#N >> CC1=CNC1C#N  50.7 ± 0.5  22.7 ± 0.5
C/C(C=N)=C\C#N >> C/C=C\C#N.[C-]#[NH+]  92.1 ± 0.5  27.1 ± 0.5
C/C(C=N)=C\C#N >> CC1(C=C=N)C=N1  97.7 ± 0.6  51.3 ± 0.5
C/C(C=N)=C\C#N >> N=CC1=CC(=N)C1  105.9 ± 0.5  25.8 ± 0.5
C/C(C=N)=C\C#N >> CC(=C=C=N)C=N  107.0 ± 0.5  37.8 ± 0.5
C/C(C=N)=C\C#N >> CC(=C=N)C=C=N  107.2 ± 0.5  36.7 ± 0.5
CC(=O)CC(N)(O)CN(C)C >> CC(=O)/C=C(\N)CN(C)C.O  47.2 ± 0.8  3.9 ± 0.8
CC(=O)CC(N)(O)CN(C)C >> CC(=O)CC(=N)CN(C)C.O  52.8 ± 0.8  14.1 ± 0.8
CC(=O)CC(N)(O)CN(C)C >> C=C(O)CC(N)(O)CN(C)C  70.7 ± 0.8  11.4 ± 0.8
CC(=O)CC(N)(O)CN(C)C >> CC(=O)CC(N)=O.CN(C)C  82.5 ± 0.8  1.0 ± 0.8
CS(=O)(=O)CC(N)(O)C1CC1 >> C=S(C)(=O)O.NC(=O)C1CC1  38.2 ± 0.8  44.2 ± 0.8
CS(=O)(=O)CC(N)(O)C1CC1 >> CS(=O)(=O)CC(=O)C1CC1.N  41.2 ± 0.8  8.1 ± 0.8
CS(=O)(=O)CC(N)(O)C1CC1 >> CS(=O)(=O)CC(N)=C1CC1.O  55.4 ± 0.8  24.2 ± 0.8
CS(=O)(=O)CC(N)(O)C1CC1 >> CS(=O)(=O)CC(=N)C1CC1.O  59.1 ± 0.8  13.3 ± 0.8
CS(=O)(=O)CC(N)(O)C1CC1 >> CS(=O)([O-])=CC([NH3+])(O)C1CC1  60.1 ± 0.8  36.9 ± 0.8
CS(=O)(=O)CC(N)(O)C1CC1 >> CS(=O)(O)=CC(N)(O)C1CC1  67.4 ± 0.8  49.4 ± 0.8
C=C1CC(N=S)C1 >> C=C1CC=NSC1  20.1 ± 2.1  -41.4 ± 2.1
C=C1CC(N=S)C1 >> C=C1CC(=NS)C1  53.5 ± 2.1  -18.3 ± 2.1